Loss of acetylene: 5 computed examples (gas phase, no zero-point energy; products apart; closed-shell steps only; from a machine-learned potential, ±0.6 kcal/mol)

(reaction energy; kcal/mol)
C=COC(C)=C=C=O → C#C.CC(=O)C=C=O: +11.6
C=CC1(N=C)CS/C1=C/F → C#C.C/N=C1\CS\C1=C\F: +36.4
C=CC/C=C/SCC → C#C.C=CCSCC: +41.1
C=CC1(N=C)CS/C1=C/F → C#C.C=NC1=C(CF)SC1: +35.3
C=CC(Br)=C=S → C#C.SC#CBr: +61.5